Loss of acetone: 7 computed examples (gas phase, no zero-point energy; products apart; closed-shell steps only; machine-learned potential, ±0.4 kcal/mol)

reaction energy in kcal/mol
BN1OC1(C)C>>B=N.CC(C)=O  -41.1
CNBCC(C)=O>>B=NC.CC(C)=O  33.8
CCC[C@]1(F)OC[C@@H](C)O1>>CC(C)=O.CCCC(=O)F  1.0
C#CC(=O)C(=O)C(C)(C)O>>C#CC(=O)C=O.CC(C)=O  16.5
CC(C)(O)OP1CO1>>CC(C)=O.OP1CO1  8.9
C=C=CC(C)(C)C(C)(C)O>>C=C=CC(C)C.CC(C)=O  9.7
C=C=CC(C)(C)C(C)(C)O>>C=CC=C(C)C.CC(C)=O  -6.5